Easiest reactions found, calculated (gas phase, electronic energies; relative to separate molecules; machine-learned potential, ±0.8 kcal/mol)

{"reactant": "C=COC.N#Cc1ccc(Cl)cc1", "reactions_kcal_mol": [{"product": "CO[C@@H]1C[C@]2(C#N)C=C[C@@]1(Cl)C=C2", "barrier": 40.4, "reaction_energy": 6.1, "type": "[4+2] cycloaddition"}, {"product": "CO[C@@H]1C[C@H]2C=C(Cl)C=CC2=C=N1", "barrier": 53.1, "reaction_energy": 40.0, "type": "[4+2] cycloaddition"}, {"product": "CO[C@@H]1C[C@@H]2C=C(Cl)C=CC2=C=N1", "barrier": 55.5, "reaction_energy": 41.5, "type": "[4+2] cycloaddition"}, {"product": "CO[C@@H]1CN=C=C2C=CC(Cl)=C[C@@H]21", "barrier": 61.6, "reaction_energy": 46.5, "type": "[4+2] cycloaddition"}, {"product": "CO[C@@H]1CN=C=C2C=CC(Cl)=C[C@H]21", "barrier": 62.1, "reaction_energy": 46.2, "type": "[4+2] cycloaddition"}, {"product": "C=C(OC)C1C=C(C#N)CC=C1Cl", "barrier": 64.2, "reaction_energy": 5.7, "type": "addition"}, {"product": "CO/C=C\\C1C=C(Cl)C=CC1=C=N", "barrier": 82.9, "reaction_energy": 34.1, "type": "addition"}]}


{"reactant": "C=COC.CC(=O)C#N", "reactions_kcal_mol": [{"product": "C=C(C#N)OC(C)OC", "barrier": 29.8, "reaction_energy": -11.6, "type": "addition"}, {"product": "COC1CN=C=C(C)O1", "barrier": 51.0, "reaction_energy": 31.1, "type": "[4+2] cycloaddition"}]}


{"reactant": "C=COC.N#Cc1ccco1", "reactions_kcal_mol": [{"product": "CO[C@@H]1C[C@@H]2C=C[C@@]1(C#N)O2", "barrier": 24.4, "reaction_energy": -8.4, "type": "[4+2] cycloaddition"}, {"product": "CO[C@@H]1C[C@@]2(C#N)C=C[C@@H]1O2", "barrier": 29.8, "reaction_energy": -7.3, "type": "[4+2] cycloaddition"}, {"product": "CO[C@@H]1C[C@H]2C=COC2=C=N1", "barrier": 49.2, "reaction_energy": 35.2, "type": "[4+2] cycloaddition"}, {"product": "CO[C@@H]1C[C@@H]2C=COC2=C=N1", "barrier": 51.8, "reaction_energy": 36.6, "type": "[4+2] cycloaddition"}, {"product": "CO[C@@H]1CN=C=C2OC=C[C@@H]21", "barrier": 59.4, "reaction_energy": 42.8, "type": "[4+2] cycloaddition"}, {"product": "C=COC[C@@H]1C=C[C@@H](C#N)O1", "barrier": 68.2, "reaction_energy": -3.0, "type": "addition"}]}